Easiest reactions found, calculated (gas phase, electronic energies; reactants and products apart; closed-shell steps only; machine-learned potential)

product, barrier, reaction energy (kJ/mol)

Start: O=C(Cl)[C@@H]1O[C@H]1[SiH3]
Cl.O=C=C1OC1[SiH3]	233 ± 2	207 ± 2
O=C(Cl)C(O)C=[SiH2]	269 ± 2	11 ± 2
O=C=COC([SiH3])Cl	303 ± 2	66 ± 2
O/C(Cl)=C1/OC1[SiH3]	329 ± 2	123 ± 2

---

Start: SC1C=CN1
N=C/C=C/S	87 ± 1	-91 ± 2
N/C=C\C=S	125 ± 2	-137 ± 1
N=CCC=S	153 ± 2	-74 ± 2
SC1=[NH+][CH-]C1	218 ± 2	114 ± 2
C1=CN=C1.S	260 ± 2	204 ± 2
C1N[C@@H]2S[C@H]12	279 ± 2	-18 ± 1

---

Start: C=CC(C)(N)N
C=CC(C)=N.N	240 ± 2	36 ± 2
C=[C-]C(C)(N)[NH3+]	290 ± 2	281 ± 2
C=CC(=C)N.N	301 ± 2	49 ± 2
CC(C)C(=N)N	301 ± 2	-66 ± 2
CC(=N)C(C)N	304 ± 2	-24 ± 2
C[C@@H]1N[C@]1(C)N	321 ± 2	34 ± 2
C=C.CC(=N)N	328 ± 9	40 ± 2

---

Start: F[C@@]12BS[C@@H]1O2
FC1(C=S)BO1	68 ± 2	-63 ± 2
F[C@]12BO[C@H]1S2	88 ± 2	-61 ± 2
O=CC1(F)BS1	90 ± 2	-86 ± 2

---

Start: C[C@@H]1[C@H](N)P1C.PC1C=N1
C[C@@H]1[C@H](N[C@@H]2N[C@H]2P)P1C	111 ± 3	-127 ± 3
C[C@@H]1[C@H]([NH2+][CH-]/N=C\P)P1C	209 ± 3	27 ± 3

---

Start: C=C/C(C)=C/N.O=C1CN=C1F
CC1=CC[C@@]2(F)C(=O)CN2[C@H]1N	49 ± 4	-147 ± 4

---

Start: C=CNP1=CN=NC=1.CCP(C)S
C/C=N/p1cnnc1.CCP(C)S	118 ± 4	6 ± 4
CCP(C)SCCNP1=CN=NC=1	236 ± 9	-79 ± 4

---

Start: CCC/C(=C(/C)O)C(O)(F)Br
Br.CCC/C(C(=O)F)=C(/C)O	61 ± 3	-27 ± 3
CCC/C(C(=O)Br)=C(/C)O.F	163 ± 3	-12 ± 3
CCC[C@@H](C(C)=O)[C@@](O)(F)Br	243 ± 3	-45 ± 3
C=C(C(C)=O)C(O)(F)Br.CC	265 ± 3	43 ± 3